Loss of propene: 6 computed examples (electronic energies, gas phase; products apart; closed-shell steps only; machine-learned potential)

reaction energy, barrier in eV
- C=CCCCC1CCC1 → C=CC.C=CC1CCC1: 0.98 ± 0.02, 2.59 ± 0.02
- C=CC/C(S)=C/CO → C=CC.OCC#CS: 1.69 ± 0.02, 3.14 ± 0.02
- C=CC(C)(N=N)C(C)C → C=C/C(C)=N\N.C=CC: 0.64 ± 0.03, 2.06 ± 0.03
- CC(C)CCCl → C=CC.CCCl: 1.05 ± 0.02, 4.96 ± 0.02
- C/C=N\SCCC → C=CC.CCN=S: 1.90 ± 0.09, 2.60 ± 0.02
- CCCN[N+](=O)[O-] → C=CC.N=[N+]([O-])O: 1.28 ± 0.02, 2.70 ± 0.02